Lowest calculated barriers found (gas phase, no zero-point energy; relative to separate molecules; from a machine-learned potential)

From CC1=NN(C)C1.FC1=NCC=C1

| product | barrier (kcal/mol) | reaction energy (kcal/mol) | kind |
|---|---|---|---|
| C=C1CN(C)N1C1CN=C(F)C1 | 37.3 ± 0.8 | -9.8 ± 0.8 | addition |
| CC1=CN(C)N1C1CN=C(F)C1 | 40.9 ± 0.8 | -10.3 ± 0.8 | addition |


From CC1CPOC1=S

| product | barrier (kcal/mol) | reaction energy (kcal/mol) | kind |
|---|---|---|---|
| C[C@@H]1CP=[O+][C@H]1[S-] | 53.4 ± 2.1 | +41.3 ± 2.1 | hydrogen shift |
| C[C@@H]1CP=[O+][C@@H]1[S-] | 53.5 ± 2.1 | +42.3 ± 2.1 | hydrogen shift |
| CC1=C(S)OPC1 | 63.1 ± 0.5 | +9.0 ± 0.5 | [1,3] hydrogen shift |
| C[C@@H]1CP2O[C@]12S | 68.5 ± 0.5 | +25.8 ± 0.5 |  |
| C=POC(=S)CC | 74.8 ± 2.1 | +15.7 ± 0.5 |  |